Calculated reactions, lowest barriers found (gas phase, electronic energies; reactants and products apart; closed-shell steps only)

reaction, reaction energy, barrier (kcal/mol)
BO.O=C(O)CB(O)O -> OBOC(O)CB(O)O | -35.7 ± 0.6 | 17.7 ± 0.6
BO.O=C(O)CB(O)O -> BOC(=O)O.CB(O)O | 8.2 ± 0.6 | 89.3 ± 0.6
CN[C@@H]1OC(Br)=C2C[C@H]1NO2 -> CN[C@@H]1[C@H]2C[C@]1(C(=O)Br)ON2 | -31.2 ± 0.8 | 5.5 ± 0.8
CN[C@@H]1OC(Br)=C2C[C@H]1NO2 -> CN[C@@H]1O[C@@]2(Br)N[C@@H]1CC2=O | -79.1 ± 0.8 | 10.6 ± 0.8
C=C=CC(C)(C)C(O)CC -> C=CC=C(C)C.CCC=O | -1.3 ± 0.4 | 45.2 ± 0.4
C=C=CC(C)(C)C(O)CC -> CCC1OC(C)=CC1(C)C | -29.2 ± 0.4 | 56.5 ± 0.4
C=C=CC(C)(C)C(O)CC -> C#CC.C=C(C)C(O)CC | 23.9 ± 0.4 | 61.5 ± 0.4
C=C=CC(C)(C)C(O)CC -> C=C=CC(C)C.CCC=O | 14.8 ± 0.4 | 89.0 ± 0.4
C=C=CC(C)(C)C(O)CC -> CCC1OCC=CC1(C)C | -23.3 ± 0.4 | 107.4 ± 0.5
CN[C@@H](N)[C@@H](C)P -> CC(P)C=N.CN | 15.2 ± 0.5 | 53.6 ± 0.5
CN[C@@H](N)[C@@H](C)P -> C/N=C/C(C)P.N | 9.7 ± 0.5 | 58.8 ± 0.5
CN[C@@H](N)[C@@H](C)P -> C/N=C\C(C)P.N | 12.3 ± 0.5 | 64.8 ± 0.5
CN[C@@H](N)[C@@H](C)P -> C/N=C/N.CCP | 8.3 ± 0.5 | 70.9 ± 0.5
CN[C@@H](N)[C@@H](C)P -> CCP.CNC=N | 8.0 ± 0.5 | 77.6 ± 0.5
C=P.CC(=O)OCC(=O)O -> CPOC(=O)COC(C)=O | -33.4 ± 0.7 | 13.1 ± 0.7
C=P.CC(=O)OCC(=O)O -> C=C(OCC(=O)O)OPC | -5.9 ± 0.7 | 31.4 ± 0.7
C=P.CC(=O)OCC(=O)O -> CPO/C(O)=C/OC(C)=O | -7.7 ± 0.7 | 31.6 ± 0.7
C=P.CC(=O)OCC(=O)O -> CC(=O)O/C=C(\O)OCP | 16.3 ± 0.7 | 45.3 ± 0.7
CC/C(=N\C)C1C(C)=C1OC -> C=C=C(/C=C(/CC)NC)OC | -15.9 ± 0.8 | 34.2 ± 0.8
CC/C(=N\C)C1C(C)=C1OC -> C=O.CC#CC/C(CC)=N/C | -6.3 ± 0.8 | 62.2 ± 0.8
C=C1[C@@H](F)O[C@@](C)(N)[C@H]1C -> C=C([C@H](C)C(C)=N)[C@H](O)F | 9.9 ± 0.7 | 48.1 ± 0.7
C=C1[C@@H](F)O[C@@](C)(N)[C@H]1C -> C=C(CC)C(F)OC(C)=N | 10.5 ± 0.7 | 97.9 ± 0.7
C=CSCS.NCSC1CO1 -> C[C@@H](NCS[C@H]1CO1)SCS | -20.9 ± 0.8 | 57.4 ± 0.8
C#N.O=C(O)C[SiH3] -> N=COC(=O)C[SiH3] | -3.6 ± 0.5 | 23.0 ± 0.5
C#N.O=C(O)C[SiH3] -> N=CO/C(O)=C\[SiH3] | 14.4 ± 0.5 | 43.1 ± 0.5
C#N.O=C(O)C[SiH3] -> C=N[SiH2]CC(=O)O | -21.7 ± 0.5 | 51.1 ± 0.5
O=C(O)Cc1ccc(Cl)cc1.c1ccoc1 -> O=C(Cc1ccc(Cl)cc1)OC1CC=CO1 | -2.3 ± 1.1 | 36.0 ± 1.1
O=C1N=CC1O.O=CC1(F)NO1 -> O=C1C(O)=CN1[C@@H](O)[C@@]1(F)NO1 | -18.4 ± 0.8 | 25.1 ± 0.8
O=C1N=CC1O.O=CC1(F)NO1 -> O=C1N=C[C@@H]1O[C@@H](O)[C@@]1(F)NO1 | -17.4 ± 0.8 | 32.6 ± 0.9
CO[C@@]1(F)C=NC=C[C@H]1O -> COC1(F)CN=CC=C1O | -9.9 ± 0.7 | 36.2 ± 0.7
CO[C@@]1(F)C=NC=C[C@H]1O -> COC1=CN=C[C@H](F)[C@H]1O | 3.2 ± 0.7 | 52.4 ± 0.7
CO[C@@]1(F)C=NC=C[C@H]1O -> C=O.OC1C=CNC=C1F | 12.1 ± 0.7 | 58.2 ± 0.7
CO[C@@]1(F)C=NC=C[C@H]1O -> O[C@@H]1CC=N[C@@H]2CO[C@]12F | -6.8 ± 0.7 | 60.8 ± 0.8
CO[C@@]1(F)C=NC=C[C@H]1O -> CO[C@@]1(F)CN=C[C@H]2O[C@H]21 | 11.0 ± 0.7 | 66.9 ± 0.8
CO[C@@]1(F)C=NC=C[C@H]1O -> CO/C(F)=C/N=C\CC=O | 14.9 ± 0.7 | 70.9 ± 2.1